Computed reactions, easiest found (electronic energies, gas phase; relative to separate molecules; from a machine-learned potential, ±0.6 kcal/mol)

reaction, barrier, reaction energy (kcal/mol)
C#N.NC(=O)C=C=O>>Nc1cc(=O)nco1  16.6  -18.3
C#N.NC(=O)C=C=O>>N#CC(=O)/C=C(/N)O  20.3  -21.2
C#N.NC(=O)C=C=O>>N/C=N\C(=O)C=C=O  34.0  -15.7
C#N.NC(=O)C=C=O>>N=COC(N)=C=C=O  35.1  18.0
C#N.NC(=O)C=C=O>>NC(=O)C1C=NC1=O  43.0  -5.4
C#N.NC(=O)C=C=O>>N=COC(=N)C=C=O  43.3  10.7